Loss of formaldehyde, calculated barrier and reaction energy (electronic energies, gas phase; products apart; closed-shell steps only)

(barrier, reaction energy; kcal/mol)
- C/C=C(\O)OCO → C=O.CCC(=O)O: 24.3 ± 0.3, -11.3 ± 0.3
- B[C@H](C)P(C)[C@](C)(C=S)OC → BC(C)P(C)/C(C)=C/S.C=O: 42.1 ± 0.8, 5.9 ± 0.8
- C=NC(=O)[C@H](CO)[C@H](N)F → C=N/C(O)=C\C(N)F.C=O: 46.8 ± 0.7, 34.7 ± 0.7
- CN(P)C1CN(CO)S1 → C=O.CN(P)C1CNS1: 47.1 ± 0.6, 22.9 ± 0.6
- COC1C(Cl)=C1C(C)=N → C=O.CC(=N)C1=CC1Cl: 47.6 ± 0.6, 9.0 ± 0.6
- C[C@H]1C/C1=C\[C@H](Cl)CO → C=O.C[C@H]1C[C@H]1/C=C\Cl: 48.5 ± 0.6, 12.4 ± 0.6
- COC1C(Cl)=C1C(C)=N → C=O.CC(=N)C1C=C1Cl: 49.1 ± 0.7, 15.9 ± 0.6
- CNC(=O)/C(=C/S)CCO → C=C(CS)C(=O)NC.C=O: 50.5 ± 0.7, 24.4 ± 0.7
- COC(C)(N=O)SN → C/C(=N\O)SN.C=O: 50.7 ± 0.6, -5.5 ± 0.6
- CC(O)(C=O)C/N=C/[SiH3] → C/C(O)=C/N=C/[SiH3].C=O: 68.4 ± 0.7, 20.7 ± 0.6
- N=C[C@H](O)[C@H](S)C=O → C=O.N=CC(O)C=S: 77.5 ± 2.1, 34.8 ± 0.6
- COCCC(C)C=O → C/C=C/COC.C=O: 77.7 ± 0.3, 31.8 ± 0.3
- CC(S)C#CCO → C#CC(C)S.C=O: 85.5 ± 0.5, 20.1 ± 0.5
- CC(CO)CC#CN[SiH3] → C=O.CCCC#CN[SiH3]: 94.3 ± 0.6, 20.7 ± 0.6
- NC(F)(CCl)CCO → C=O.CC(N)(F)CCl: 98.2 ± 0.6, 17.5 ± 0.6